[R]CS(=O)(=O)Cl with cyanomethanide (substitution at carbon): computed barriers against R (electronic energies, gas phase; relative to the pair in contact; products in contact; lowest routes found; machine-learned potential, ±0.7 kcal/mol)

R = amino: NCS(=O)(=O)Cl.[CH2-]C#N → N#CCCN.O=S([O-])Cl

| R | barrier (kcal/mol) | reaction energy (kcal/mol) |
|---|---|---|
| amino | 4.9 | -61.2 |
| H | 9.8 | -64.8 |
| ethyl | 10.5 | -62.0 |
| methyl | 12.5 | -59.3 |
| dimethylphosphino | 14.4 | -66.1 |